Computed reactions and their energies (gas phase, no zero-point energy; relative to separate molecules; products apart, ions in contact; closed-shell steps only; from a machine-learned potential)

reaction, reaction energy (kJ/mol)
C=C1[C@H](C)[C@@H](N)CNP1C>>C/C=C(/C)P(C)NCC=N  +69 ± 3
C=C1[C@H](C)[C@@H](N)CNP1C>>C=C1C(C)C=CNP1C.N  +39 ± 3
C=C1[C@H](C)[C@@H](N)CNP1C>>C[C@@H]1[C@@H](N)CN2P(C)[C@@]12C  +45 ± 3
CC1=NNC1N.CN=C=C=NN>>CN=C=C(N=[NH2+])[C@]1(C)[N-]N[C@H]1N  +13 ± 9
C[C@H](CO)[C@H](CO)CF>>C[C@H](CO)[C@]1(C)CO1.F  +80 ± 3
C[C@H](CO)[C@H](CO)CF>>C=O.CCC(CO)CF  +81 ± 3
C[C@H](CO)[C@H](CO)CF>>C=O.CC(CO)CCF  +82 ± 3
C[C@H](CO)[C@H](CO)CF>>C[C@H](O)C[C@H](CO)CF  -6 ± 3
CN1CC1(CN)SN>>[CH2-]/[N+](C)=C(\CN)SN  +69 ± 2
CN1CC1(CN)SN>>CN/C=C(/CN)SN  -61 ± 2
CN1CC1(CN)SN>>C=N.CN1CC1SN  +106 ± 2
CC[C@]1(C)CCCC[C@@]1(N)Cl>>CCC1(C)CCCCC1=[NH2+].[Cl-]  +39 ± 3
CC[C@]1(C)CCCC[C@@]1(N)Cl>>CCC(C)CCCCC(=N)Cl  +70 ± 3
CC[C@]1(C)CCCC[C@@]1(N)Cl>>CCCCC(C)(CC)C(=N)Cl  +62 ± 3
CC1(O)C=CN1.O=C=CCCCl>>C[C@]1(O)C[C@@H](OC#CCCCl)N1  +1 ± 4